Lowest calculated barriers found (gas phase, no zero-point energy; reactants and products apart; machine-learned potential, ±3 kJ/mol)

reaction, reaction energy, barrier (kJ/mol)
C/N=C/C(N)=O.c1c[nH]cn1 >> CN[C@H](C(N)=O)[C@@H]1C=NC=N1  -11  133
C/N=C/C(N)=O.c1c[nH]cn1 >> C=N[C@H](C(N)=O)[C@H]1CN=CN1  -5  160
C/N=C/C(N)=O.c1c[nH]cn1 >> C/N=C/C(N)(O)n1ccnc1  9  168
C/N=C/C(N)=O.c1c[nH]cn1 >> C/N=C/C(=O)n1ccnc1.N  39  183
C/N=C/C(N)=O.c1c[nH]cn1 >> C=N[C@H](C(N)=O)[C@@H]1CNC=N1  -3  185
C/N=C/C(N)=O.c1c[nH]cn1 >> C/N=C/C(=N)OC1CN=CN1  56  204
C/N=C/SC.c1c[nH]cn1 >> CS[C@H]1[C@@H]2N=C[C@@H](N2)N1C  41  144
C/N=C/SC.c1c[nH]cn1 >> C=N[C@H](SC)[C@H]1CN=CN1  13  192
C/N=C/SC.c1c[nH]cn1 >> C=N[C@H](SC)[C@H]1CNC=N1  16  206